Computed reactant, transition state and product (electronic energies, gas phase; ±3 kJ/mol)

CC(C)/C=C/CCl.[Br-] → CC(C)/C=C/CBr.[Cl-] (substitution at carbon)

Reactant (Å):
C 0.602 -0.604 0.077
C 0.482 -0.183 -1.181
C 0.555 -1.097 -2.345
Cl 2.050 -0.793 -3.332
C 0.356 0.230 1.303
C -0.704 -0.457 2.166
C -0.071 1.653 0.974
H 0.822 -1.656 0.257
H 0.213 0.839 -1.415
H 0.607 -2.141 -2.048
H -0.287 -0.914 -3.008
H 1.286 0.265 1.886
H -0.410 -1.479 2.412
H -0.859 0.087 3.099
H -1.651 -0.495 1.626
H -0.975 1.651 0.362
H -0.271 2.207 1.894
H 0.704 2.185 0.421
Br -2.520 0.919 -2.470

Transition state (Å), 71 kJ/mol above it:
C 0.287 -0.493 -0.058
C 0.179 0.041 -1.277
C 0.116 -0.766 -2.491
Cl 2.411 -1.510 -2.569
C 0.354 0.265 1.237
C -0.388 -0.506 2.327
C -0.188 1.685 1.129
H 0.379 -1.572 0.015
H 0.127 1.111 -1.420
H -0.117 -1.811 -2.439
H 0.329 -0.338 -3.447
H 1.407 0.321 1.537
H 0.017 -1.513 2.435
H -0.304 0.000 3.291
H -1.447 -0.594 2.078
H -1.224 1.667 0.786
H -0.152 2.181 2.100
H 0.387 2.284 0.424
Br -2.246 -0.238 -2.983

Product (Å), at 18 kJ/mol:
C 0.345 -0.311 -0.199
C -0.212 0.213 -1.293
C -0.295 -0.568 -2.551
Cl 1.621 -3.314 -1.450
C 0.494 0.373 1.128
C -0.227 -0.449 2.198
C 0.019 1.818 1.146
H 0.732 -1.330 -0.270
H -0.608 1.224 -1.309
H 0.089 -1.581 -2.436
H 0.162 -0.068 -3.399
H 1.562 0.358 1.373
H 0.118 -1.483 2.186
H -0.055 -0.033 3.193
H -1.301 -0.452 2.006
H -1.045 1.876 0.907
H 0.163 2.254 2.136
H 0.560 2.426 0.422
Br -2.191 -0.735 -3.113

Bond lengths, start to saddle to product (Å; atoms in order): C3–Cl4 1.82, 2.41, 3.52; C3–Br19 3.68, 2.47, 1.98